Calculated reaction path (gas phase, electronic energies; ±0.6 kcal/mol)

NCC(N)(CO)C(=S)S → C=N.NC(CO)=C(S)S

Start (Å)
N 0.15 2.01 0.88
C 0.19 1.32 -0.38
C -0.02 -0.23 -0.42
N 0.24 -0.62 -1.80
C -1.46 -0.61 -0.03
O -1.95 -0.08 1.19
C 1.03 -0.88 0.45
S 0.84 -1.21 2.04
S 2.51 -1.18 -0.41
H -0.71 1.81 1.36
H 0.91 1.71 1.48
H 1.15 1.51 -0.87
H -0.59 1.73 -1.02
H -0.10 -1.56 -1.99
H -0.24 0.00 -2.44
H -1.54 -1.71 -0.04
H -2.11 -0.22 -0.81
H -1.38 -0.44 1.88
H 3.17 -1.57 0.69

Saddle point (Å), 34 kcal/mol above the start
N 0.18 1.83 1.39
C 0.20 1.87 0.10
C -0.09 -0.85 -0.67
N 0.01 -0.91 -2.06
C -1.49 -1.14 -0.16
O -1.94 -0.32 0.89
C 1.00 -0.80 0.14
S 0.94 -0.83 1.88
S 2.59 -0.67 -0.65
H -0.76 1.92 1.77
H 0.74 0.83 1.86
H 1.14 1.75 -0.42
H -0.69 2.09 -0.48
H -0.79 -0.54 -2.55
H 0.89 -0.59 -2.44
H -1.54 -2.20 0.13
H -2.20 -1.00 -0.98
H -1.33 -0.51 1.63
H 3.21 -0.15 0.41

Product (Å), +21 kcal/mol from the start
N 0.83 2.15 1.44
C 0.05 2.29 0.44
C -0.05 -1.11 -0.83
N 0.18 -0.91 -2.18
C -1.46 -1.51 -0.47
O -2.12 -0.52 0.29
C 0.92 -0.97 0.10
S 0.61 -1.41 1.79
S 2.54 -0.45 -0.36
H 0.54 2.75 2.21
H 0.82 -0.18 2.29
H 0.24 1.71 -0.45
H -0.81 2.96 0.44
H -0.62 -0.63 -2.72
H 1.04 -0.45 -2.42
H -1.46 -2.47 0.05
H -2.04 -1.63 -1.38
H -1.66 -0.51 1.15
H 2.53 0.67 0.39

Changing bonds at start, saddle and product (Å; atoms numbered as listed): N1–H11 1.01, 1.25, 2.48; C2–C3 1.56, 2.85, 3.63; S8–H11 2.98, 1.67, 1.34